Isomers, calculated energies in kcal/mol (gas phase, no zero-point energy; best shapes found; ±0.5 kcal/mol)

C=C1C(=S)OCC1(F)SC  0.0
CSC(F)(C=O)C(C)=C=S  17.1
CSC1(F)COC2=C1CS2  26.4

C=C1SCC1C  0.0
C=CCC(C)=S  1.2
C[C@@]12C[C@@H]1CS2  10.9
CC1=CC1CS  33.5

CC/N=C/N(C)N  0.0
CCN(C)/C=N/N  0.6
CCN(C)CN=N  12.3
CCN(C)/[C-]=N/[NH3+]  46.8

C=C1CC=C(Br)C1CN  0.0
C#CC(CN)/C(Br)=C\C  31.2
C/C=C(/Br)C1C=C1CN  46.2

C=N/C(=C/CC)CC(C)O  0.0
CC/C=C1\CC(C)ON1C  24.5
C=CON(C)C(=C)CCC  45.4
CC/C=C1\C[C-](C)O[NH+]1C  101.2

CC(=O)C(O)(O)C=C(C)C  0.0
C=C(O)C(O)(O)C=C(C)C  12.2
C=C(C)[C@@H]1C[C@@H](O)C1(O)O  15.5
CC1(C)C[C@@]2(O)[C@@H]1C2(O)O  29.6

C=C(O)CCC(C)=C=O  0.0
C=C1O[C@@]2(O)CC[C@@]12C  10.3
CC1=C2CC(O)(CC1)O2  34.8

CC(=C\N)/N=C/N=C=C=O  0.0
C/C(=C\N)N=C=NC#CO  8.9
C/C(=C\N)N=C=[N+]=C=C[O-]  18.0
C[C@@]12N=C1N=C=C(O)[C@H]2N  42.2
CC1=NC2=N[C@@]2([C]O)[C@H]1N  48.4

C=C[Si](N)(O)O  0.0
CCO[Si](N)=O  21.1
C[C@@H]1O[Si@]1(N)O  30.5
CCO[Si](=N)O  39.1
CC(O)[Si](N)=O  52.7
CC(O)[Si](=N)O  67.4

CC1CCN=C1CS  0.0
CC/N=C1/CSC1C  16.5
C/C=N\C(=C/C)CS  17.7
C=C/C(CS)=N\CC  21.8
C=N/C(=C\CC)CS  23.2